Calculated reactions, lowest barriers found (gas phase, electronic energies; machine-learned potential, ±0.8 kcal/mol)

reaction, barrier, reaction energy (kcal/mol)
C=N/C(PO)=C(\C)C(C)(C)C >> C/C(=C1\NCOP1)C(C)(C)C  33  -12
C=N/C(PO)=C(\C)C(C)(C)C >> C=C(/C(=N\C)PO)C(C)(C)C  35  -7
C=N/C(PO)=C(\C)C(C)(C)C >> C=N/C(=[PH+]/[O-])C(C)C(C)(C)C  41  2